Calculated start, saddle point and product (gas phase, electronic energies; ±2 kJ/mol)

C=C(C)N1CC1N → CC(C)=NCC=N

17
reactant, positions in Å
C -1.19 1.38 -0.40
N -0.81 0.34 0.55
C -1.46 -0.03 -0.73
C 0.55 0.03 0.74
C 0.77 -1.38 1.16
C 1.54 0.93 0.64
N -0.76 -0.62 -1.82
H -0.39 1.86 -0.96
H -1.98 2.04 -0.07
H -2.45 -0.42 -0.61
H 1.84 -1.60 1.27
H 0.35 -2.08 0.44
H 0.27 -1.57 2.11
H 1.34 1.96 0.37
H 2.55 0.65 0.88
H -0.70 -1.62 -1.73
H 0.18 -0.25 -1.90

17
transition state, 86 kJ/mol above the reactant
C -1.27 1.26 -0.15
N -0.82 0.33 0.88
C -1.47 0.19 -1.14
C 0.43 -0.08 0.79
C 0.78 -1.23 1.70
C 1.38 0.33 -0.17
N -0.49 -0.14 -1.96
H -0.55 2.02 -0.47
H -2.20 1.73 0.16
H -2.34 -0.44 -1.05
H 1.84 -1.24 1.95
H 0.53 -2.17 1.22
H 0.19 -1.16 2.61
H 1.33 1.35 -0.56
H 2.38 -0.07 -0.08
H -0.62 -1.05 -2.39
H 0.55 -0.02 -1.40

17
product, -75 kJ/mol relative to the reactant
C -1.19 1.00 -0.36
N -0.78 0.21 0.80
C -1.73 0.07 -1.41
C 0.45 -0.16 0.87
C 0.87 -0.99 2.04
C 1.52 0.18 -0.14
N -1.23 0.05 -2.58
H -0.39 1.60 -0.80
H -1.99 1.66 -0.03
H -2.54 -0.59 -1.08
H 1.69 -0.50 2.57
H 1.25 -1.95 1.69
H 0.03 -1.14 2.71
H 1.79 1.24 -0.07
H 2.42 -0.40 0.04
H -1.70 -0.65 -3.15
H 1.18 -0.00 -1.16

Bond lengths, start to saddle to product (Å; atoms in order): N2-C3 1.48, 2.12, 2.40; N7-H17 1.01, 1.19, 2.79; C6-H17 3.11, 1.53, 1.09